Easiest reactions found, calculated (gas phase, electronic energies; products apart; ±3 kJ/mol)

NO/C=N/N(C#CCl)C1CN1

| product | barrier (kJ/mol) | reaction energy (kJ/mol) | kind |
|---|---|---|---|
| ClC=C=NC1CN1.N#CON | 164 | -73 |  |
| C1=NC1.NO/C=N/N=C=CCl | 176 | 45 |  |
| [CH2-]/[NH+]=C/N(C#CCl)/N=C/ON | 176 | 99 | ring opening |
| NO/[C-]=N/[NH+](C#CCl)C1CN1 | 250 | 238 | [1,3] hydrogen shift |
| C/N=C/N(C#CCl)/N=C/ON | 265 | -74 |  |